Lowest calculated barriers found (gas phase, electronic energies; relative to separate molecules; products apart, ions in contact; closed-shell steps only; from a machine-learned potential)

From C=[N+]=[N-].NC/C=C/[N+](=O)[O-]
  NC[C@H]1CN=N[C@@H]1[N+](=O)[O-]   Ea = 0.43 ± 0.03 eV, ΔE = -1.51 ± 0.03 eV  ([3+2] cycloaddition)
  NC[C@H]1N=NC[C@@H]1[N+](=O)[O-]   Ea = 0.49 ± 0.03 eV, ΔE = -1.74 ± 0.03 eV  ([3+2] cycloaddition)
  N#[N+]CON([O-])/C=C/CN   Ea = 1.28 ± 0.03 eV, ΔE = 0.27 ± 0.03 eV  (addition)
  C=O.N#N.NC/C=C/N=O   Ea = 1.38 ± 0.09 eV, ΔE = -2.47 ± 0.03 eV  (loss of formaldehyde)

---

From OC1(F)C=C(Cl)N=N1
  F.O=C1C=C(Cl)N=N1   Ea = 2.08 ± 0.02 eV, ΔE = 0.33 ± 0.02 eV  (loss of hydrogen fluoride)
  OC1=NN=C(Cl)C1F   Ea = 2.19 ± 0.03 eV, ΔE = -0.10 ± 0.02 eV  ([1,5] shift of a group)
  OC1C(F)=NN=C1Cl   Ea = 2.34 ± 0.02 eV, ΔE = 0.17 ± 0.02 eV  ([1,5] shift of a group)
  Oc1cc(Cl)nn1F   Ea = 2.40 ± 0.03 eV, ΔE = 1.36 ± 0.02 eV  ([1,5] shift of a group)
  On1nc(Cl)cc1F   Ea = 2.70 ± 0.03 eV, ΔE = 0.85 ± 0.02 eV  ([1,5] shift of a group)

---

From CON(CCCl)C1CC1
  COCC/C=N\CCCl   Ea = 2.30 ± 0.09 eV, ΔE = -1.69 ± 0.03 eV
  CO.ClC/C=N\C1CC1   Ea = 2.40 ± 0.03 eV, ΔE = -0.69 ± 0.03 eV  (loss of methanol)
  C=CN(OC)C1CC1.Cl   Ea = 2.77 ± 0.03 eV, ΔE = 0.67 ± 0.03 eV  (loss of hydrogen chloride)
  C=CCN(CCCl)OC   Ea = 3.19 ± 0.03 eV, ΔE = -0.27 ± 0.03 eV
  COCN(CCl)C1CC1   Ea = 3.81 ± 0.03 eV, ΔE = -1.29 ± 0.03 eV

---

From O=[N+]([O-])/C=C/OC(F)(F)F.P
  FC(F)(F)O/C=C/N1O[PH3]O1   Ea = 1.27 ± 0.03 eV, ΔE = -0.11 ± 0.03 eV  ([3+1] cycloaddition)
  ON(/C=C/OC(F)(F)F)OP   Ea = 1.56 ± 0.09 eV, ΔE = -0.41 ± 0.03 eV  (addition)
  [O-]/[N+](O)=C/C(P)OC(F)(F)F   Ea = 1.63 ± 0.03 eV, ΔE = -0.49 ± 0.03 eV  (addition)
  O=[N+]([O-])CC(P)OC(F)(F)F   Ea = 1.82 ± 0.03 eV, ΔE = -1.08 ± 0.03 eV  (addition)
  [O-]/[N+](=C/COC(F)(F)F)OP   Ea = 1.93 ± 0.03 eV, ΔE = -0.73 ± 0.03 eV  (addition)
  O=N/C=C/OC(F)(F)F.O=[PH3]   Ea = 2.40 ± 0.03 eV, ΔE = -1.01 ± 0.03 eV  (substitution at oxygen)

---

From CS/C=C/[N+](=O)[O-].N
  CSC=C=[N+]([O-])O.N   Ea = 1.73 ± 0.02 eV, ΔE = 1.75 ± 0.02 eV
  CS/C=C/N.O=NO   Ea = 1.79 ± 0.02 eV, ΔE = -0.05 ± 0.02 eV
  CS/C=C\[NH3+].O=N[O-]   Ea = 2.52 ± 0.02 eV, ΔE = 1.81 ± 0.02 eV  (substitution at carbon)
  CS/C=C/N=O.[NH3+][O-]   Ea = 3.48 ± 0.03 eV, ΔE = 2.38 ± 0.09 eV  (substitution at oxygen)

---

From O=C=C/C=N/O
  O=C1C=CN1O   Ea = 1.05 ± 0.02 eV, ΔE = 0.68 ± 0.02 eV  (ring closure (ring of 4))
  O=C=C=CNO   Ea = 2.52 ± 0.02 eV, ΔE = 0.76 ± 0.02 eV  ([1,3] hydrogen shift)
  O=C=C/C=[NH+]/[O-]   Ea = 2.55 ± 0.02 eV, ΔE = 0.59 ± 0.02 eV  ([1,2] hydrogen shift)
  O=CC=C=NO   Ea = 2.87 ± 0.02 eV, ΔE = 0.70 ± 0.02 eV  ([1,3] hydrogen shift)
  O=C=CCN=O   Ea = 3.36 ± 0.02 eV, ΔE = 0.84 ± 0.02 eV  ([1,3] hydrogen shift)

---

From COC1=CCC1(O)CN
  C=C/C(OC)=C(/O)CN   Ea = 1.60 ± 0.03 eV, ΔE = -0.24 ± 0.03 eV  (ring opening)
  C=C/C(OC)=C(\O)CN   Ea = 1.93 ± 0.03 eV, ΔE = -0.21 ± 0.03 eV  (ring opening)
  CO[C][C@H]1C[C@]1(O)CN   Ea = 3.07 ± 0.03 eV, ΔE = 2.10 ± 0.03 eV  ([1,2] shift of a group)
  CO[C@]12CC[C@@]1(CN)O2   Ea = 3.12 ± 0.03 eV, ΔE = 0.56 ± 0.03 eV
  COC1=CC/C1=C/N.O   Ea = 3.33 ± 0.03 eV, ΔE = 0.53 ± 0.03 eV  (loss of water)
  C/C=C(/OC)C(=O)CN   Ea = 3.41 ± 0.03 eV, ΔE = -0.63 ± 0.03 eV
  COC1=CC=C1CN.O   Ea = 3.97 ± 0.03 eV, ΔE = 2.23 ± 0.03 eV  (loss of water)
  CN.COC1=CCC1=O   Ea = 4.13 ± 0.03 eV, ΔE = 0.66 ± 0.03 eV  (loss of methylamine)

---

From CC=C=C(O)F
  C/C=C/C(=O)F   Ea = 1.69 ± 0.02 eV, ΔE = -1.90 ± 0.02 eV  ([1,3] hydrogen shift)
  CC=C=C=O.F   Ea = 1.97 ± 0.02 eV, ΔE = 0.12 ± 0.02 eV  (loss of hydrogen fluoride)
  CC#CC(=O)F.[H][H]   Ea = 2.55 ± 0.02 eV, ΔE = 0.39 ± 0.02 eV  (loss of hydrogen)
  C=C/C=C(\O)F   Ea = 2.95 ± 0.02 eV, ΔE = -0.89 ± 0.02 eV  ([1,3] hydrogen shift)
  C.C#CC(=O)F   Ea = 3.13 ± 0.02 eV, ΔE = 0.02 ± 0.02 eV  (loss of methane)

---

From N.O=[N+]([O-])/C=C/C1CCC1
  N/C=C/C1CCC1.O=[NH+][O-]   Ea = 2.15 ± 0.03 eV, ΔE = 0.33 ± 0.03 eV
  O=N/C=C/C1CCC1.[NH3+][O-]   Ea = 3.50 ± 0.03 eV, ΔE = 2.44 ± 0.03 eV  (substitution at oxygen)

---

From O=C/C(Cl)=N\O.O=C=C1NCS1
  O=C(C1=NCS1)C(O)/C(Cl)=N\O   Ea = 0.07 ± 0.04 eV, ΔE = -2.04 ± 0.04 eV  (addition)

---

From Cl.O=[N+]([O-])/C=C/O
  O=N/C=C/O.OCl   Ea = 2.50 ± 0.09 eV, ΔE = 1.39 ± 0.02 eV

---

From N/C=C\COC#CBr
  C=CC(N)C(Br)=C=O   Ea = 0.60 ± 0.03 eV, ΔE = -1.60 ± 0.02 eV  ([3,3] sigmatropic shift)